Computed reactions, easiest found (gas phase, electronic energies; products apart, ions in contact; closed-shell steps only; machine-learned potential)

reaction, reaction energy, barrier (eV)
C=C1N=COC(O)=C1C -> C#N.C=C=C(C)C(=O)O | +0.86 ± 0.03 | 2.21 ± 0.03
C=C1N=COC(O)=C1C -> C=C(/N=C\O)C(C)=C=O | +0.52 ± 0.03 | 2.42 ± 0.03
CC1=C(F)NO1 -> CC(=O)C(=N)F | -3.17 ± 0.02 | 0.77 ± 0.09
CCN1C(=S)C1F -> CC/N=C1\SC1F | -0.34 ± 0.02 | 1.34 ± 0.02
CCN1C(=S)C1F -> C/C=N/C(F)C=S | -0.64 ± 0.02 | 1.94 ± 0.02
CCN1C(=S)C1F -> CC/N=C/C(F)=S | -0.72 ± 0.02 | 2.15 ± 0.02
CCN1C(=S)C1F -> C=C.FC1N=C1S | +1.11 ± 0.02 | 2.16 ± 0.02
CCN1C(=S)C1F -> CC/N=C(/F)C=S | -0.65 ± 0.02 | 2.85 ± 0.02
CSC#C/C=C1\CPN(C)C1 -> CSC=C=CC12CN(C)P1C2 | +0.55 ± 0.03 | 1.90 ± 0.03
CSC#C/C=C1\CPN(C)C1 -> CSC=C=CC1=CPN(C)C1 | +0.03 ± 0.03 | 2.13 ± 0.03
CSC#C/C=C1\CPN(C)C1 -> C=NPCC(=C)CC#CSC | +0.68 ± 0.03 | 2.53 ± 0.03
O=NP1OCOC1=C=S -> O=NC(=S)C1=POCO1 | -0.45 ± 0.09 | 0.49 ± 0.09
O=NP1OCOC1=C=S -> O=COC(=C=S)/P=N\O | -0.33 ± 0.09 | 1.67 ± 0.09
O=NP1OCOC1=C=S -> [O-][N+]1=POCOC1=C=S | -0.08 ± 0.09 | 1.68 ± 0.09
O=NP1OCOC1=C=S -> C=O.O=N/P=C(\[O-])C#[S+] | +2.00 ± 0.09 | 2.03 ± 0.10
C=C=C(CC)C(=C)SN=O -> C=C1CC(SN=O)=C1CC | -0.46 ± 0.03 | 1.31 ± 0.03
C=C=C(CC)C(=C)SN=O -> C#C/C(CC)=C(\C)SN=O | -0.10 ± 0.03 | 2.11 ± 0.03
C=C=C(CC)C(=C)SN=O -> C#CSN=O.CC#CCC | +1.71 ± 0.03 | 3.26 ± 0.03
CC[C@H]1S[C@H]1CC -> CC/C=C(/S)CC | +0.19 ± 0.02 | 2.56 ± 0.09
CC[C@H]1S[C@H]1CC -> C/C=C/C(S)CC | +0.18 ± 0.02 | 2.57 ± 0.02
CC[C@H]1S[C@H]1CC -> CCC(C=S)CC | +0.20 ± 0.02 | 2.69 ± 0.09
CC[C@H]1S[C@H]1CC -> C/C=C\C(S)CC | +0.21 ± 0.02 | 2.77 ± 0.02
N/C=C(\Br)C1C=NCC1 -> [Br-].[NH2+]=C[C@H]1[C@@H]2CC=N[C@H]12 | +0.68 ± 0.03 | 2.44 ± 0.03
N/C=C(\Br)C1C=NCC1 -> NC[C@@]1(Br)[C@H]2CC=N[C@H]21 | +0.56 ± 0.03 | 2.47 ± 0.03
N/C=C(\Br)C1C=NCC1 -> CC/N=C\C=C(/Br)C=N | +0.79 ± 0.03 | 4.53 ± 0.09